Calculated reactions and barriers (gas phase, electronic energies; reactants and products apart; closed-shell steps only)

C[C@@]1(F)S[CH:1]=[C:2](O)[C@]1(C)[OH:3] → C[C@@]1(F)S[CH2:1][C@@:2]2(O)[C@]1(C)[O:3]2 (rearrangement): broken O3–H4; formed C1–H4, C2–O3; ΔE = 48 ± 3 kJ/mol, Ea = 293 ± 3 kJ/mol

C[C@@]1(F)SC=[C:1](O)[C@:2]1(C)[OH:3] → CC(F)(S/C=[CH:1]/O)[C:2](C)=[O:3] (rearrangement): broken C1–C2, O3–H4; formed C1–H4; ΔE = 52 ± 3 kJ/mol, Ea = 341 ± 3 kJ/mol

C[C@@:1]1(F)[S:2]C=C(O)[C@@:3]1(O)[CH3:4] → C[C:1](F)(/[C:3](O)=C(/O)C=[S:2])[CH3:4] (rearrangement): broken C1–S2, C3–C4; formed C1–C4; ΔE = 48 ± 3 kJ/mol, Ea = 361 ± 3 kJ/mol

C[C@:3]1([OH:4])C(O)=CS[C@:2]1(F)[CH3:1] → C[C:3]1([CH3:1])C(O)=CS[C:2]1(F)[OH:4] (rearrangement): broken C1–C2, C3–O4; formed C1–C3, C2–O4; ΔE = -1 ± 3 kJ/mol, Ea = 460 ± 3 kJ/mol

CC[NH:1][CH2:2][O:3]CSC → CC[N:1]=[CH2:2].CSC[OH:3] (fragmentation): broken N1–H4, C2–O3; formed O3–H4; ΔE = 63 ± 2 kJ/mol, Ea = 208 ± 2 kJ/mol

CSCOC[NH:3][CH2:2][CH3:1] → CSCOC[NH2:3].[CH2:1]=[CH2:2] (loss of ethylene): broken C1–H4, C2–N3; formed N3–H4; ΔE = 92 ± 2 kJ/mol, Ea = 339 ± 2 kJ/mol

CSC[O:4][CH2:3][NH:2][CH2:1]C → CSC[O:4][CH2:1]C.[NH:2]=[CH2:3] (fragmentation): broken C1–N2, C3–O4; formed C1–O4; ΔE = 92 ± 2 kJ/mol, Ea = 405 ± 2 kJ/mol

C/[CH:1]=N/C(F)=[C:2](\F)Br → C[C@@H:1]1N=C(F)[C@@:2]1(F)Br (ring closure (ring of 4)): formed C1–C2; ΔE = -15 ± 2 kJ/mol, Ea = 159 ± 2 kJ/mol

F/C(Br)=C(F)\[N:2]=C\[CH3:1] → F/C(Br)=C(/F)[NH:2]C=[CH2:1] ([1,3] hydrogen shift): broken C1–H3; formed N2–H3; ΔE = 31 ± 2 kJ/mol, Ea = 300 ± 2 kJ/mol

FCON1C[CH:3]([OH:4])[O:2]C1=[O:1] → FCON(C[CH:3]=[O:4])C([OH:1])=[O:2] (rearrangement): broken O2–C3, O4–H5; formed O1–H5; ΔE = 16 ± 3 kJ/mol, Ea = 213 ± 3 kJ/mol

O=C1OC(O)[CH2:1][N:2]1[O:3]CF → FC[OH:3].O=C1OC(O)[CH:1]=[N:2]1 (fragmentation): broken C1–H4, N2–O3; formed O3–H4; ΔE = -53 ± 3 kJ/mol, Ea = 255 ± 3 kJ/mol

CC(=[O:1])[N:2](C)[CH:3](C)[NH2:4] → C/C([OH:1])=[N:2]/C.C[CH:3]=[NH:4] (fragmentation): broken N2–C3, N4–H5; formed O1–H5; ΔE = 123 ± 2 kJ/mol, Ea = 184 ± 2 kJ/mol

CC(N)N(C)C([CH3:1])=[O:2] → CC(N)N(C)C(=[CH2:1])[OH:2] ([1,3] hydrogen shift): broken C1–H3; formed O2–H3; ΔE = 100 ± 2 kJ/mol, Ea = 275 ± 2 kJ/mol

CC(N(C)[C:1](C)=[O:2])[NH2:3] → C[C@@H]1N(C)[C@@:1](C)([OH:2])[NH:3]1 (rearrangement): broken N3–H4; formed C1–N3, O2–H4; ΔE = 106 ± 2 kJ/mol, Ea = 287 ± 2 kJ/mol

CC(=O)N(C)[CH:1]([CH3:2])[NH2:3] → CC(=O)N(C)[CH:1]=[CH2:2].[NH3:3] (loss of ammonia): broken C1–N3, C2–H4; formed N3–H4; ΔE = 60 ± 2 kJ/mol, Ea = 299 ± 2 kJ/mol

C/[C:4](F)=C\[CH2:3][O:2]C(CS)=[CH2:1] → C[C:4](F)(C=[CH2:3])[CH2:1]C(CS)=[O:2] ([3,3] sigmatropic shift): broken O2–C3; formed C1–C4; ΔE = -80 ± 3 kJ/mol, Ea = 142 ± 3 kJ/mol

CC1OCC[PH:3]1.N=C(N)[O:2][N:1]=N → CC1OCC[P:3]1[O:2]C(=N)N.N=[NH:1] (exchange): broken N1–O2, P3–H4; formed N1–H4, O2–P3; ΔE = -140 ± 4 kJ/mol, Ea = 200 ± 4 kJ/mol

CC1OCC[PH:3]1.N=C(N)[O:2][N:1]=N → CC1OCC[P:3]1[N:1]=N.N=C(N)[OH:2] (exchange): broken N1–O2, P3–H4; formed N1–P3, O2–H4; ΔE = -134 ± 4 kJ/mol, Ea = 200 ± 9 kJ/mol

C=C[CH2:1]C(Cl)=[O:2].CO[C:4](SC)=[CH2:3] → C=C/[CH:1]=C(/Cl)[O:2][C:4](OC)(SC)[CH3:3] (addition): broken C1–H5; formed O2–C4, H5–C3; ΔE = -6 ± 4 kJ/mol, Ea = 102 ± 4 kJ/mol

CO[C:4](SC)=[CH2:3].O=C(Cl)[CH2:2]C=[CH2:1] → CO[C:4](SC)([CH2:1]/C=[CH:2]/C(=O)Cl)[CH3:3] (addition): broken C2–H5; formed C1–C4, H5–C3; ΔE = -112 ± 4 kJ/mol, Ea = 132 ± 4 kJ/mol